Substituent effects on [R]CCBr with methanethiolate (loss of bromide), computed (electronic energies, gas phase; relative to the pair in contact; products in contact; lowest routes found; ±0.03 eV)

R = cyclopropyl: BrCCC1CC1.C[S-] → C=CC1CC1.CS.[Br-]

R,barrier / eV,reaction energy / eV
formyl,0.27,-0.80
isopropenyl,0.54,-0.86
methyl,0.57,-0.74
acetyl,0.61,-0.83
cyclopropyl,0.70,-0.36
2-thienyl,0.70,-0.69
cyanomethyl,0.79,-0.52
fluoro,0.83,-0.86
difluoromethyl,0.96,-0.81